Loss of hydrogen bromide, calculated reaction energy and barrier (electronic energies, gas phase; products apart; closed-shell steps only; from a machine-learned potential)

(reaction energy, barrier; eV)
- O=C=NSC(O)(Br)CS → Br.O=C=NSC(=O)CS: 0.08 ± 0.03, 1.17 ± 0.03
- OC1=C(Cl)C(Br)C1 → Br.OC1=C(Cl)C=C1: 2.61 ± 0.02, 2.54 ± 0.02
- C=CC1(Br)CN1C → Br.C=C=C1CN1C: 1.76 ± 0.02, 2.00 ± 0.02
- CC[C@@]1(Br)N=C[C@@H]1F → Br.C/C=C1/N=CC1F: 0.89 ± 0.03, 2.56 ± 0.09
- NN(O)C(C=O)CBr → Br.C=C(C=O)N(N)O: 0.61 ± 0.03, 2.64 ± 0.02
- C[C@@H]1C(F)=NC[C@@]1(Br)C=S → Br.CC1C(C=S)=CN=C1F: 0.44 ± 0.03, 2.07 ± 0.09
- COC1=CCCCC1(Cl)Br → Br.COC1=C(Cl)CCC=C1: 0.83 ± 0.03, 1.66 ± 0.03
- CCOC(CBr)SC → Br.C=C(OCC)SC: 0.76 ± 0.03, 2.69 ± 0.03
- C[C@](S)(Br)[C@]1(C)CCN1 → Br.CC(=S)C1(C)CCN1: 0.72 ± 0.03, 1.88 ± 0.03
- COC(C)(Br)SCN → Br.C=C(OC)SCN: 0.88 ± 0.03, 0.98 ± 0.03
- CC/C=C(\Br)CCC → Br.CCC=C=CCC: 1.40 ± 0.03, 2.68 ± 0.02
- BrC1NCCO1 → Br.C1=NCCO1: 0.43 ± 0.02, 0.45 ± 0.02